Calculated start, saddle point and product (gas phase, no zero-point energy; machine-learned potential, ±0.6 kcal/mol)

C[C@@H]1NCS[C@H](S)C1=O → CC(NCS)C(=O)C=S

Reactant (Å):
C -0.318 0.780 -1.736
C 0.814 0.305 -0.826
N 0.878 -1.160 -0.796
C -0.086 -1.790 0.067
S 0.113 -1.366 1.831
C -0.174 0.409 1.632
S -1.912 0.853 1.275
C 0.723 0.988 0.539
O 1.354 1.994 0.765
H -0.352 1.869 -1.762
H -0.135 0.405 -2.741
H -1.285 0.415 -1.402
H 1.755 0.659 -1.245
H 1.806 -1.444 -0.514
H -1.096 -1.515 -0.232
H 0.015 -2.871 0.010
H 0.125 0.888 2.561
H -2.399 0.245 2.364

Transition state (Å), 39.5 kcal/mol above it:
C -0.297 0.871 -1.756
C 0.776 0.340 -0.812
N 0.731 -1.125 -0.723
C -0.300 -1.685 0.063
S -0.087 -1.291 1.880
C -0.139 0.554 1.669
S -1.895 0.864 1.403
C 0.743 1.055 0.538
O 1.386 2.066 0.704
H -0.224 1.955 -1.815
H -0.144 0.445 -2.746
H -1.293 0.628 -1.395
H 1.752 0.591 -1.226
H 1.636 -1.521 -0.517
H -1.269 -1.251 -0.178
H -0.314 -2.768 0.004
H 0.248 0.958 2.603
H -1.484 -1.019 2.093

Product (Å), at 24.4 kcal/mol:
C -0.352 0.815 -1.793
C 0.717 0.370 -0.804
N 0.718 -1.089 -0.669
C -0.275 -1.710 0.157
S 0.230 -1.692 1.935
C -0.458 1.290 1.447
S -2.020 1.377 1.038
C 0.729 1.125 0.531
O 1.756 1.653 0.910
H -0.402 1.902 -1.851
H -0.092 0.420 -2.774
H -1.336 0.453 -1.517
H 1.692 0.621 -1.221
H 1.643 -1.431 -0.451
H -1.222 -1.183 0.057
H -0.406 -2.746 -0.140
H -0.135 1.485 2.467
H -0.962 -2.000 2.465

Bond lengths, start to saddle to product (Å; atoms in order): S5-C6 1.81, 1.86, 3.10; S7-H18 1.34, 2.05, 3.81; S5-H18 3.03, 1.44, 1.34